Calculated reactions and barriers (gas phase, no zero-point energy)

F[C@@:1]12OC[C@@H](P1)[S:2]2>>F[C:1]1=[O+]CC([S-:2])P1
broken C1–S2
barrier 127 ± 3 kJ/mol, ΔE +124 ± 2 kJ/mol

F[C@@:1]12OC[C@@H:2]([PH:3]1)[S:4]2>>F[C:1](OC[CH:2]=[PH:3])=[S:4]
broken C1–P3, C2–S4
barrier 184 ± 9 kJ/mol, ΔE -2 ± 2 kJ/mol